Isomers by computed energy, kcal/mol (gas phase, no zero-point energy; best shapes found; machine-learned potential, ±0.6 kcal/mol)

| isomer | energy |
|---|---|
| CC1=C(S)BPC1O | 0.0 |
| C[C@H]1C(=S)BP[C@H]1O | 11.7 |
| CC(C=O)C1=[S+][BH-]1P | 15.4 |
| CC1C(=[OH+])P[BH2-]C1=S | 26.1 |

| isomer | energy |
|---|---|
| CC(=C=N)SS | 0.0 |
| CC1(SS)C=N1 | 16.5 |
| CC(=C=[NH2+])S[S-] | 20.4 |

| isomer | energy |
|---|---|
| C=NCC(C)=C=CSC | 0.0 |
| C=C(C#CSC)CNC | 4.9 |
| CSC#CC1(C)CN1C | 13.8 |
| C[S+]1[C-]2C1CN1CC21C | 34.6 |

| isomer | energy |
|---|---|
| CC1OCCC(=O)S1 | 0.0 |
| C=C1OCOC(C)S1 | 22.2 |
| C=COCOC(C)=S | 27.7 |
| C#CSC(C)OCO | 48.4 |

| isomer | energy |
|---|---|
| CC1=CN(C)PCC1=O | 0.0 |
| CC1=CN(C)P2CC12O | 16.7 |
| CC1C=[N+](C)[P-]CC1=O | 20.8 |
| C=PN(C)/C=C(/C)C=O | 26.5 |

| isomer | energy |
|---|---|
| NC1CC=CC(=O)OC1 | 0.0 |
| C#CC(=O)OCC(C)N | 29.7 |
| C#CC(=O)O[CH-]C(C)[NH3+] | 87.2 |